Calculated reaction energies (electronic energies, gas phase; products apart; closed-shell steps only; machine-learned potential, ±3 kJ/mol)

From CCOC(NC)(NN)OCCl
1. CCOC(=O)NN.CNCCl; ΔE = -71 kJ/mol